Calculated reaction energies (electronic energies, gas phase; reactants and products apart; closed-shell steps only; machine-learned potential)

reaction, reaction energy (kJ/mol)
CC(=O)S(C)=O>>C=C=O.CSO  87 ± 2
CC(=O)S(C)=O>>C=C(O)S(C)=O  36 ± 2
O=CCC1CCC1>>C1=CCC1.C=CO  155 ± 1
O=CCC1CCC1>>O/C=C/C1CCC1  33 ± 1
O=CCC1CCC1>>C=CCCCC=O  -15 ± 1
O=CCC1CCC1>>C=CCCC.[C-]#[O+]  -15 ± 1
O=CCC1CCC1>>C=C1CCC1.C=O  135 ± 1
O=CCC1CCC1>>C=CC(C)CC=O  -17 ± 1
O=CCC1CCC1>>CCC/C=C/C=O  -35 ± 1
O=CCC1CCC1>>CCC/C=C\C=O  -25 ± 1
O=CCC1CCC1>>O[C@@H]1C[C@H]2C[C@@H]1C2  -4 ± 1
O=CCC1CCC1>>C[C@H]1C[C@@H](C=O)C1  -5 ± 1
C=CC(=C)C.COCCC=O>>COCCC1CC(C)=CCO1  -101 ± 2
C=CC(=C)C.COCCC=O>>C=CC(=C)CC(O)CCOC  -62 ± 2
C=CC(=C)C.COCCC=O>>C/C=C(/C)CC(=O)CCOC  -111 ± 2
C=CC(=C)C.COCCC=O>>C=C(C)C(C)O/C=C/COC  -18 ± 2
C=CC(=C)C.COCCC=O>>C/C=C(/C)CCOCCC=O  -95 ± 2
C=CC(=C)C.COCCC=O>>C/C=C(/C)CC(CC=O)OC  -93 ± 2
NOC1=C([C]O)C1>>C=C=C(N)O.[C-]#[O+]  -447 ± 2
NOC1=C([C]O)C1>>C=C([C]O)[C]ON  35 ± 2
CC#C/C=C/CC(F)F>>CC#C/C=C/C=C/F.F  74 ± 3
CC#C/C=C/CC(F)F>>C=C=C=CCCC(F)F  51 ± 3
CC(=O)CCO.Cl>>CC(O)(Cl)CCO  -39 ± 2
CC(=O)CCO.Cl>>C.O=C(Cl)CCO  -6 ± 2